Calculated start, saddle point and product (electronic energies, gas phase; ±6 kJ/mol)

C/C=C/C1=CCC(F)O1 → C/C=C/[C-]1CCC(F)=[O+]1 (hydrogen shift)

Reactant (Å):
C -1.18 -2.78 -1.52
C -0.96 -1.44 -0.89
C 0.17 -1.09 -0.27
C 0.38 0.21 0.33
C 1.46 0.74 0.93
C 1.12 2.12 1.40
C -0.21 2.35 0.68
F 0.01 3.08 -0.47
O -0.69 1.09 0.31
H -0.31 -3.42 -1.39
H -1.37 -2.67 -2.59
H -2.05 -3.27 -1.09
H -1.76 -0.71 -0.95
H 1.00 -1.78 -0.18
H 2.40 0.23 1.07
H 1.83 2.89 1.09
H 0.99 2.18 2.48
H -0.98 2.86 1.24

Transition state (Å), 305 kJ/mol above it:
C -1.17 -2.71 -1.62
C -0.93 -1.33 -1.09
C 0.08 -1.01 -0.26
C 0.33 0.31 0.24
C 1.12 0.77 1.30
C 1.25 2.28 1.07
C -0.23 2.32 0.86
F -0.84 3.45 0.48
O -0.49 1.31 -0.08
H -0.43 -3.41 -1.24
H -1.14 -2.71 -2.71
H -2.16 -3.06 -1.33
H -1.61 -0.55 -1.40
H 0.78 -1.77 0.06
H 1.88 0.15 1.77
H 1.85 2.57 0.20
H 1.56 2.81 1.97
H 0.00 1.19 1.98

Product (Å), at 212 kJ/mol:
C -1.27 -2.68 -1.58
C -1.05 -1.30 -1.06
C -0.02 -0.97 -0.24
C 0.27 0.33 0.23
C 1.15 0.75 1.36
C 1.14 2.27 1.20
C -0.24 2.46 0.65
F -0.49 3.58 -0.04
O -0.53 1.36 -0.09
H -0.51 -3.37 -1.21
H -1.25 -2.70 -2.67
H -2.25 -3.07 -1.28
H -1.74 -0.53 -1.37
H 0.67 -1.74 0.09
H 2.13 0.29 1.36
H 1.86 2.59 0.43
H 1.33 2.82 2.12
H 0.64 0.50 2.31

Bond lengths, start to saddle to product (Å; atoms in order): C7–H18 1.09, 1.60, 2.71; C5–H18 3.25, 1.38, 1.10